Calculated reaction path (gas phase, no zero-point energy; ±0.7 kcal/mol)

CC1=C=COC(C)(C)C1=O → CC1=C(C=O)C(C)(C)C1=O ([1,3] shift of a group)

Reactant (Å):
C 0.11 -2.56 1.49
C -0.20 -1.64 0.36
C -1.31 -1.57 -0.38
C -1.77 -0.49 -1.04
O -1.46 0.73 -0.51
C -0.03 0.84 -0.27
C 0.60 1.41 -1.54
C 0.12 1.78 0.91
C 0.70 -0.49 0.08
O 1.90 -0.48 0.26
H 1.00 -3.15 1.26
H -0.72 -3.23 1.68
H 0.33 -1.99 2.39
H -2.39 -0.47 -1.92
H 0.41 0.76 -2.38
H 1.68 1.51 -1.39
H 0.17 2.39 -1.75
H 1.17 1.98 1.09
H -0.40 2.71 0.70
H -0.31 1.33 1.81

Transition state (Å), 40.0 kcal/mol above it:
C 0.18 -2.45 1.44
C -0.34 -1.48 0.43
C -1.57 -1.43 -0.06
C -2.06 -0.54 -1.05
O -1.75 0.67 -0.95
C 0.41 0.88 -0.22
C 1.04 1.69 -1.30
C -0.10 1.57 0.99
C 0.71 -0.55 -0.18
O 1.76 -1.02 -0.59
H 1.00 -3.02 1.00
H -0.60 -3.12 1.78
H 0.59 -1.92 2.30
H -2.62 -0.90 -1.91
H 1.25 1.09 -2.18
H 1.99 2.10 -0.95
H 0.39 2.52 -1.57
H 0.74 1.98 1.56
H -0.74 2.41 0.70
H -0.66 0.90 1.63

Product (Å), at -35.5 kcal/mol:
C -0.14 -2.81 0.46
C 0.06 -1.36 0.27
C -0.71 -0.29 -0.05
C -2.13 -0.16 -0.36
O -2.65 0.91 -0.63
C 0.40 0.77 0.00
C 0.76 1.41 -1.33
C 0.27 1.79 1.12
C 1.27 -0.47 0.37
O 2.43 -0.64 0.62
H 0.54 -3.37 -0.19
H -1.16 -3.11 0.24
H 0.10 -3.09 1.48
H -2.73 -1.08 -0.34
H 0.87 0.66 -2.11
H 1.70 1.95 -1.24
H -0.02 2.11 -1.63
H 1.22 2.33 1.24
H -0.50 2.51 0.88
H 0.02 1.31 2.07

Bond lengths, start to saddle to product (Å; atoms in order): O5-C6 1.46, 2.29, 3.12; C3-C6 2.73, 3.05, 1.53


C/C=N\C(F)C1=COCC1 → C/C=N\C(F)/C(C=O)=C/C

Reactant (Å):
C 2.64 -1.25 1.73
C 1.99 -1.61 0.43
N 0.94 -1.13 -0.10
C 0.24 -0.08 0.62
F 1.13 0.99 0.83
C -0.92 0.40 -0.15
C -2.18 0.47 0.28
O -3.08 0.90 -0.64
C -2.31 1.36 -1.77
C -0.90 0.78 -1.61
H 1.98 -0.71 2.40
H 3.50 -0.60 1.53
H 3.01 -2.15 2.22
H 2.48 -2.40 -0.14
H -0.07 -0.42 1.61
H -2.59 0.22 1.25
H -2.30 2.45 -1.73
H -2.83 1.04 -2.67
H -0.73 -0.10 -2.23
H -0.13 1.52 -1.84

Transition state (Å), 64.7 kcal/mol above it:
C 2.53 -1.29 1.77
C 1.94 -1.56 0.42
N 0.94 -1.01 -0.14
C 0.22 0.01 0.61
F 1.13 1.06 0.89
C -0.93 0.53 -0.14
C -2.21 0.67 0.44
O -3.24 1.04 -0.16
C -2.00 1.31 -2.16
C -0.98 0.52 -1.57
H 1.85 -0.79 2.44
H 3.41 -0.65 1.65
H 2.87 -2.22 2.21
H 2.45 -2.31 -0.18
H -0.10 -0.37 1.59
H -2.30 0.32 1.48
H -2.26 2.25 -1.71
H -2.37 1.09 -3.16
H -0.60 -0.34 -2.11
H -0.49 1.46 -2.14

Product (Å), at +0.2 kcal/mol:
C 2.42 -1.52 1.81
C 2.01 -1.54 0.37
N 1.01 -0.98 -0.18
C 0.13 -0.20 0.63
F 0.84 0.74 1.39
C -0.88 0.58 -0.18
C -1.77 1.42 0.65
O -2.49 2.31 0.25
C -1.92 1.12 -2.44
C -0.96 0.46 -1.52
H 1.60 -1.30 2.48
H 3.18 -0.75 1.96
H 2.86 -2.48 2.07
H 2.65 -2.12 -0.30
H -0.39 -0.84 1.35
H -1.76 1.17 1.72
H -2.70 1.66 -1.91
H -2.36 0.38 -3.10
H -0.25 -0.23 -1.97
H -1.38 1.83 -3.07

Changing bonds at start, saddle and product (Å; atoms numbered as listed): O8-C9 1.45, 2.37, 2.99; C10-H20 1.09, 1.21, 2.12; C9-H20 2.19, 1.53, 1.09